Calculated reactions, lowest barriers found (gas phase, no zero-point energy; products apart; closed-shell steps only; from a machine-learned potential)

product, reaction energy, barrier (kcal/mol)

B(Cc1ccccc1)Cc1ccco1
B1CC2=CCC=C[C@@H]2[C@@H]1c1ccco1	20 ± 1	71 ± 1

BCC(=O)O
BO.C=C=O	5 ± 1	15 ± 1
BC=C(O)O	9 ± 1	51 ± 1
BC=C=O.O	18 ± 1	61 ± 1

O=NC(CCF)c1ccc(F)cc1
C=CC(N=O)c1ccc(F)cc1.F	14 ± 1	64 ± 1
O/N=C(/CCF)c1ccc(F)cc1	-16 ± 1	67 ± 1
C=CF.O=N/C=C1\C=CC(F)=CC1	51 ± 1	73 ± 1

NC(=O)CBCc1ccccc1
N=C(O)CBCc1ccccc1	12 ± 1	46 ± 1
CBCc1ccccc1.N=C=O	16 ± 1	81 ± 1
NC(=O)[C@@H]1BCC2=CCC=C[C@@H]21	20 ± 1	86 ± 2

CO/N=C/C(C)NC(C)C
C/C=C/NOC.CC(C)=N	22 ± 1	59 ± 1
CON/C=C(\C)NC(C)C	8 ± 1	70 ± 1

CC/C(C#N)=N\C#CBr
C/C=C(\C#N)N=C=CBr	-15 ± 1	46 ± 1
C/C=C(/C#N)N=C=CBr	-15 ± 1	49 ± 1
N#CC1(N=C=CBr)CC1	-5 ± 1	62 ± 2
C=C(C#N)N=C=C(C)Br	-15 ± 1	76 ± 1
C=C.N=C=C=NC#CBr	75 ± 1	80 ± 1
N#CC1CCC(Br)=C=N1	0 ± 1	80 ± 2

CCCBCC(=O)O
C=C(O)OBCCC	-2 ± 1	13 ± 1
C=C=O.CCCBO	5 ± 1	19 ± 1
CCCB1CC(O)O1	-13 ± 1	48 ± 1
CCCBC=C(O)O	12 ± 1	55 ± 1
CCCC1(O)CBO1	-7 ± 1	62 ± 1
CCCBC=C=O.O	20 ± 1	64 ± 1
CBCCC.O=C=O	-4 ± 1	72 ± 1

C1CC2=C1CN=N2
C1=C2CCC2=NN1	-24 ± 1	28 ± 1
C1=NN=C2CCC12	-13 ± 1	28 ± 1
C=C1CN=NC1=C	-24 ± 1	33 ± 1
C=C=C1CC1.N#N	-27 ± 1	34 ± 1

O=NC(CB(O)O)C(=O)O
O/N=C\CB(O)O.O=C=O	-23 ± 1	30 ± 1
O=NC1CB(O)OC1(O)O	6 ± 1	46 ± 1
O.O=NC1CB(O)OC1=O	11 ± 1	55 ± 1
OB(O)CC1=NOC1(O)O	7 ± 1	61 ± 1
CC(N=O)C(=O)OB(O)O	-25 ± 1	68 ± 1

COC(=O)CC(N=O)C(C)(C)C
C=C(C)C.COC(=O)C/C=N\O	9 ± 1	50 ± 1
CO/C(O)=C/C(N=O)C(C)(C)C	24 ± 1	75 ± 1
C.C=C(N=O)C(C)(C)C.O=C=O	6 ± 1	91 ± 1
COC(=O)CC(C)C(C)(C)N=O	0 ± 1	97 ± 2
C=O.CC(C)(C)C(C[C]O)N=O	88 ± 1	110 ± 1

CN1CN(C#N)CCS1
CNCN(C#N)CC=S	15 ± 1	67 ± 1
C=NCN(C#N)CCS	9 ± 1	68 ± 2
C=CSN(C)CN=C=N	21 ± 1	70 ± 1
C#N.CN1C=NCCS1	15 ± 1	82 ± 1
C=CSN(C)CNC#N	17 ± 1	86 ± 1
N=C1CN2CN1CCS2	-1 ± 1	91 ± 1

BCc1cccs1
BS/C=C\C=C=C	30 ± 1	34 ± 1
C1=C[S+]2[BH-]3CC32C1	30 ± 1	44 ± 1
CBc1cccs1	-21 ± 1	50 ± 1
C1=CC23C[BH-]2[S+]3C1	31 ± 1	75 ± 1
B1CC12C=CCS2	34 ± 1	76 ± 1